Calculated reaction path (gas phase, electronic energies; from a machine-learned potential, ±0.6 kcal/mol)

CP(C)C1CSCS1 → CP(C)/C=C/SCS

Start (Å)
C -0.79 -1.02 -2.57
S -2.39 -1.20 -1.70
C -1.85 -0.51 -0.11
C -0.34 -0.67 0.01
S 0.35 -0.08 -1.55
P 0.32 0.14 1.54
C 0.21 1.92 1.12
C 2.12 -0.13 1.30
H -0.40 -2.01 -2.78
H -0.94 -0.48 -3.50
H -2.36 -1.06 0.68
H -2.12 0.54 -0.06
H -0.10 -1.73 0.11
H 0.69 2.48 1.92
H 0.68 2.16 0.17
H -0.83 2.23 1.08
H 2.48 0.27 0.35
H 2.65 0.35 2.12
H 2.33 -1.20 1.33

Saddle point (Å), 67.0 kcal/mol above the start
C -0.63 -0.78 -2.83
S -2.10 -1.29 -1.78
C -1.62 -0.39 -0.34
C -0.47 -0.89 0.35
S 0.47 0.38 -2.04
P 0.25 -0.19 1.80
C -0.15 1.59 1.64
C 2.03 -0.26 1.40
H -0.11 -1.68 -3.12
H -1.06 -0.31 -3.72
H -2.39 0.13 0.22
H -0.97 0.50 -0.92
H -0.02 -1.80 -0.02
H 0.38 2.14 2.42
H 0.15 1.97 0.66
H -1.21 1.74 1.78
H 2.24 0.25 0.46
H 2.60 0.19 2.21
H 2.33 -1.30 1.31

Product (Å), +17.7 kcal/mol from the start
C -0.63 -0.98 -2.97
S -1.91 -0.10 -2.06
C -1.28 -0.07 -0.43
C -0.14 -0.59 0.04
S 0.91 -0.08 -3.28
P 0.37 -0.63 1.77
C -0.74 0.62 2.51
C 1.90 0.38 1.64
H -0.36 -1.89 -2.44
H -1.09 -1.26 -3.91
H -1.97 0.44 0.23
H 0.35 0.93 -3.94
H 0.55 -1.10 -0.64
H -0.40 0.82 3.53
H -0.75 1.55 1.95
H -1.76 0.23 2.59
H 1.71 1.34 1.15
H 2.30 0.56 2.64
H 2.65 -0.16 1.07

Changing bonds at start, saddle and product (Å; atoms numbered as listed): C3–H12 1.09, 1.24, 4.00; C4–S5 1.81, 2.86, 3.52; S5–H12 2.96, 1.83, 1.34


COC[C@@](C)(S)[C@H](O)S → COCC(C)(S)C=O.S (loss of hydrogen sulfide)

Start (Å)
C -0.18 -3.08 -0.61
O 0.02 -1.93 0.18
C -0.15 -0.75 -0.58
C 0.20 0.46 0.28
C -0.66 0.49 1.53
S 1.98 0.31 0.70
C -0.02 1.71 -0.61
O 0.79 1.70 -1.74
S 0.25 3.31 0.25
H 0.54 -3.13 -1.43
H -0.05 -3.94 0.04
H -1.19 -3.10 -1.03
H 0.48 -0.78 -1.48
H -1.19 -0.66 -0.91
H -1.71 0.67 1.25
H -0.59 -0.47 2.03
H -0.34 1.27 2.21
H 2.07 1.53 1.24
H -1.06 1.70 -0.95
H 1.67 1.44 -1.45
H -0.78 3.23 1.10

Saddle point (Å), 41.3 kcal/mol above the start
C -0.24 -3.17 -0.58
O -0.07 -1.99 0.17
C -0.16 -0.86 -0.65
C 0.20 0.40 0.19
C -0.70 0.45 1.41
S 1.98 0.45 0.53
C -0.03 1.52 -0.80
O 0.90 1.73 -1.64
S 0.47 3.44 0.60
H 0.54 -3.27 -1.34
H -0.17 -4.00 0.12
H -1.22 -3.19 -1.07
H 0.54 -0.93 -1.49
H -1.18 -0.76 -1.05
H -1.74 0.64 1.12
H -0.66 -0.51 1.92
H -0.38 1.21 2.10
H 1.40 2.39 0.86
H -1.03 1.83 -1.09
H 1.74 1.28 -1.10
H -0.10 3.35 1.81

Product (Å), +9.8 kcal/mol from the start
C -0.32 -3.31 -0.64
O -0.13 -2.09 0.05
C -0.17 -1.00 -0.82
C 0.13 0.28 -0.02
C -0.79 0.37 1.20
S 1.86 0.32 0.54
C -0.17 1.43 -0.97
O 0.65 1.97 -1.67
S 0.65 4.08 1.15
H 0.46 -3.47 -1.38
H -0.29 -4.10 0.10
H -1.30 -3.33 -1.14
H 0.58 -1.10 -1.61
H -1.16 -0.92 -1.28
H -1.83 0.25 0.88
H -0.56 -0.43 1.90
H -0.68 1.33 1.69
H 1.39 2.97 1.14
H -1.23 1.72 -1.01
H 2.33 0.87 -0.59
H 0.65 4.15 2.48

Bond lengths, start to saddle to product (Å; atoms in order): S6–H18 1.34, 2.04, 2.75; C7–S9 1.84, 2.43, 3.49; O8–H20 0.97, 1.09, 2.28; S6–H20 2.44, 1.85, 1.34; S9–H18 2.73, 1.43, 1.34